Isomers by computed energy, kcal/mol (gas phase, electronic energies; best shapes found; ±0.7 kcal/mol)

isomer,energy
C=C(NC=O)C(=C=S)CS,0
C=C1NC(C(=C=S)CS)O1,30
C=C1NC(SC#CCS)O1,46
C=C([O-])/[NH+]=C\SC#CCS,49
C=C([O-])/[NH+]=C/SC#CCS,52